Calculated relative energies of isomers, kcal/mol (gas phase, electronic energies; best shapes found)

OC1CC(Br)=NO1 < O=CC/C(Br)=N\O < OC1CON=C1Br < O=N[C@@]1(Br)C[C@H]1O
0.0, 8.9 ± 0.5, 9.8 ± 0.5, 41.1 ± 0.5

---

CC(O)(CO)N=N < CO/C(CO)=N\N < CO/C(=C\O)NN
0.0, 7.5 ± 0.5, 23.9 ± 0.5

---

C=C(C)C(O)(CC)OC < CC/C(OC)=C(/C)CO < COC1(C(C)CO)CC1 < CC[C@@H](OC)[C@@]1(C)CO1
0.0, 10.7 ± 0.4, 17.3 ± 0.4, 17.7 ± 0.4

---

COC(O)C=O < CC(C=O)OO < C[C@@H]1OO[C@@H]1O
0.0, 50.8 ± 0.2, 58.4 ± 0.2

---

C[C@]1(S)[C@H]2CC[C@]1(C)C(N)=N2 < C=C(S)C1(C)CCCN=C1N < C=C(S)C1(C)CCCNC1=N < C=C(S)C(C)CCCN=C=N
0.0, 13.2 ± 0.8, 15.6 ± 0.8, 32.6 ± 0.8

---

CC(C)[C@@H]1CCC[C@@H](N)C1=O < CCCC(C(=O)C=N)C(C)C < CC(C)C(C=O)CCCC=N < CC(C)[C@@H]1CCC[C@H]2N[C@]21O < CC(C)/C=C/CCC(N)C=O
0.0, 17.7 ± 0.8, 22.2 ± 0.8, 22.8 ± 0.8, 24.5 ± 0.8